Isomers by computed energy, kcal/mol (gas phase, electronic energies; best shapes found)

| isomer | energy |
|---|---|
| C[C@@H]1C[C@@](Cl)(CF)C(=O)N1 | 0.0 |
| C[C@H](C[C@@H](Cl)CF)N=C=O | 11.3 ± 0.7 |
| C[C@@H]1C[C@@](Cl)(CF)C(O)=N1 | 11.6 ± 0.7 |
| C/C=C/C(Cl)(CF)C(N)=O | 14.7 ± 0.7 |
| C=CCC(Cl)(CF)C(N)=O | 15.1 ± 0.7 |
| CC(=O)C(Cl)(CF)CC=N | 27.4 ± 0.7 |
| C=CCC(Cl)(CF)C(=N)O | 28.6 ± 0.7 |
| CC(=N)CC(Cl)(C=O)CF | 28.8 ± 0.7 |

| isomer | energy |
|---|---|
| CCCNC(=S)C(O)CC | 0.0 |
| CCC/N=C(/S)C(O)CC | 17.7 ± 0.7 |
| CCC[NH2+]/C([S-])=C(/O)CC | 30.3 ± 0.7 |
| C[CH-]C[NH2+]C(=S)C(O)CC | 93.8 ± 2.1 |

| isomer | energy |
|---|---|
| O=C1C=C/C(=C/F)O1 | 0.0 |
| O=C1O[C@@H](F)C2=C[C@H]12 | 51.6 ± 0.6 |
| F[C@@H]1O[C@]23C=C[C@@]12O3 | 109.9 ± 0.6 |

| isomer | energy |
|---|---|
| C[C@@H]1P[C@H](C)[C@]1(C)O | 0.0 |
| C=C[C@@](C)(O)[C@@H](C)P | 9.7 ± 0.6 |
| C[C@@H]1O[C@@]1(C)[C@@H](C)P | 16.4 ± 0.6 |